Lowest calculated barriers found (electronic energies, gas phase; products apart; closed-shell steps only; machine-learned potential)

# [NH2+]=C1CCC=C=C1[S-]

| product | barrier (kcal/mol) | reaction energy (kcal/mol) |
|---|---|---|
| N=C1CCC=C=C1S | 6.2 ± 2.1 | -5.8 ± 2.1 |
| NC12CCC=C1C2=S | 19.7 ± 2.1 | +14.7 ± 2.1 |
| NC1=CCC=C=C1S | 47.4 ± 2.1 | -0.6 ± 2.1 |
| N=C1CCC=CC1=S | 52.4 ± 2.1 | -49.6 ± 2.1 |
| NC1=CCCC2=C1S2 | 52.9 ± 2.1 | -0.9 ± 2.1 |

* * *

# COC(=O)C(N)(C#N)C[Si](C)(C)C

| product | barrier (kcal/mol) | reaction energy (kcal/mol) |
|---|---|---|
| COC(=O)C(=N)C[Si](C)(C)C.[C-]#[NH+] | 48.9 ± 0.9 | +34.5 ± 0.9 |
| C[Si](C)(C)CC1(N)C(=N)COC1=O | 98.5 ± 0.9 | -0.8 ± 0.9 |

* * *

# CC(C)([SiH3])S

| product | barrier (kcal/mol) | reaction energy (kcal/mol) |
|---|---|---|
| CC(C)[SiH2]S | 58.6 ± 0.3 | -24.7 ± 0.4 |
| CC1(C)[SiH2]S1.[H][H] | 59.2 ± 0.4 | +14.9 ± 0.3 |
| C=C(C)[SiH3].S | 66.6 ± 0.3 | +20.5 ± 0.3 |
| CC(C)=[SiH2].S | 72.2 ± 2.0 | +39.1 ± 0.4 |
| CC([SiH3])CS | 85.3 ± 0.4 | +2.2 ± 0.3 |

* * *

# CC(N)(C#N)Oc1ccccc1

| product | barrier (kcal/mol) | reaction energy (kcal/mol) |
|---|---|---|
| CC(=N)C#N.O=C1C=CC=CC1 | 44.5 ± 0.8 | +30.6 ± 0.8 |
| CC(=N)C#N.Oc1ccccc1 | 47.4 ± 0.9 | +11.8 ± 0.8 |
| C[C@@](N)(C#N)[C@H]1C=CC=CC1=O | 51.3 ± 2.3 | +11.7 ± 0.8 |
| CC(N)=C=NC1C=CC=CC1=O | 53.9 ± 0.9 | +44.9 ± 0.8 |
| C[C@@]1(C#N)N[C@H]2C=CC=C[C@@H]2O1 | 93.2 ± 2.2 | +30.3 ± 0.8 |